Lowest calculated barriers found (gas phase, no zero-point energy; reactants and products apart; closed-shell steps only; from a machine-learned potential)

{"reactant": "C#CN(C=O)C(=C)CC", "reactions_ev": [{"product": "CCC1=[N+](C=O)[C-]=CC1", "barrier": 2.07, "reaction_energy": 0.72, "error": 0.03, "type": "ring closure (ring of 5)"}, {"product": "C=C1C(C)C[C]N1C=O", "barrier": 2.44, "reaction_energy": -0.11, "error": 0.03}, {"product": "C=C1CCC[C]N1C=O", "barrier": 2.49, "reaction_energy": 0.05, "error": 0.03}, {"product": "C#CCC.C=C=NC=O", "barrier": 2.91, "reaction_energy": 1.21, "error": 0.03}, {"product": "C=C1CCC(=C)N1C=O", "barrier": 3.2, "reaction_energy": -1.8, "error": 0.03}, {"product": "C#CN1COC/C1=C\\C", "barrier": 3.85, "reaction_energy": 0.59, "error": 0.09}]}

{"reactant": "C=CN(C)CC(=C)CC", "reactions_ev": [{"product": "C=C(CC)CC/C=N\\C", "barrier": 2.08, "reaction_energy": -0.15, "error": 0.03, "type": "[3,3] sigmatropic shift"}, {"product": "C/C=C1\\CC(C)N(C)C1", "barrier": 2.48, "reaction_energy": -0.69, "error": 0.09}, {"product": "C=C1CN(C)[C@@H](C)[C@H]1C", "barrier": 2.81, "reaction_energy": -0.63, "error": 0.09}, {"product": "CCC1=CN(C)CCC1", "barrier": 3.44, "reaction_energy": -0.91, "error": 0.03}, {"product": "C=CN(C)CC1(C)CC1", "barrier": 4.27, "reaction_energy": 0.25, "error": 0.09}]}

{"reactant": "CN1C(=S)C1Cl.O=C1N[C@@H]2O[C@H]12", "reactions_ev": [{"product": "OC1=[NH+][CH-][C@@H]1OCN1C(=S)[C@@H]1Cl", "barrier": 3.82, "reaction_energy": 1.26, "error": 0.1}]}